Calculated barriers (electronic energies, gas phase; closed-shell steps only)

product, barrier (kJ/mol)

CC[C@@H](F)[C@@H](N)COC
CC/C=C(\N)COC.F	251 ± 3
C/C=C/C(N)COC.F	268 ± 3
C=C(N)C(F)CC.CO	324 ± 3
CC[C-](F)C([NH3+])COC	329 ± 3
C=O.CC[C@@H](F)[C@H](C)N	379 ± 9
CCC(F)C=N.COC	458 ± 3
CCCF.COCC=N	459 ± 3
CCC[C@@H](F)[C@@H](N)CO	460 ± 3

C#CCC(=O)/C=C(\C)[O-]
CC(=O)C1C=[C-]CC1=O	143 ± 2
[CH-]=C1CC(=O)C1C(C)=O	182 ± 2
C#C/C=C(\[O-])CC(C)=O	253 ± 2

C/C(Br)=C/C1CC1(C)C
C=C(C)C/C=C\C(C)Br	174 ± 3

CN(C)C1CC1(C)C
CC(C)=C(C)N(C)C	304 ± 2
C=C(C(C)C)N(C)C	310 ± 3
C=C(C)C(C)N(C)C	319 ± 2